Computed activation energies (gas phase, no zero-point energy; relative to separate molecules; closed-shell steps only)

Start: C=NC(CC)C(C)(C)O
* CC(C)=O.CC/C=N/C, Ea = 203 ± 3 kJ/mol  (loss of acetone)
* C/N=C/C(C)(C)O.C=C, Ea = 218 ± 3 kJ/mol  (loss of ethylene)
* C=C(C)O.CC/C=N\C, Ea = 242 ± 3 kJ/mol
* C=NC(CC)C(=C)C.O, Ea = 294 ± 3 kJ/mol  (loss of water)
* C.C=NC(CC)C(C)=O, Ea = 368 ± 3 kJ/mol  (loss of methane)

* * *

Start: CC1=C=NCC=C1
* C=C/C=C(/C)C#N, Ea = 41 ± 2 kJ/mol  (ring opening)
* CC1=CCC=N[C]1, Ea = 190 ± 2 kJ/mol  ([1,6] hydrogen shift)
* CC1=CC2CN=C12, Ea = 217 ± 2 kJ/mol  (ring closure (ring of 4))
* C/C=C1\C=CC=N1, Ea = 265 ± 9 kJ/mol

* * *

Start: C=C(C#N)CCCO
* C=C(C)C#N.C=CO, Ea = 216 ± 2 kJ/mol
* CC1(C#N)CCCO1, Ea = 246 ± 2 kJ/mol
* C=C1CCC(O)C1=N, Ea = 361 ± 9 kJ/mol
* C=C(C#N)CC.C=O, Ea = 395 ± 2 kJ/mol  (loss of formaldehyde)

* * *

Start: C=C=C1OCCC1(C)N
* CC#COCCC(C)=N, Ea = 224 ± 3 kJ/mol
* C=C(N)CCOC#CC, Ea = 252 ± 3 kJ/mol
* C=C=C1OCC=C1C.N, Ea = 293 ± 3 kJ/mol  (loss of ammonia)
* C=C=COCCC(C)=N, Ea = 390 ± 3 kJ/mol
* C=C=C(OCC)C(C)=N, Ea = 419 ± 3 kJ/mol
* NC12CCC=C1OCC2, Ea = 439 ± 3 kJ/mol

* * *

Start: CO/C=N\C(Br)=C=O
* O=CC1(Br)COC=N1, Ea = 215 ± 9 kJ/mol
* CC1N=C(Br)C(=O)O1, Ea = 224 ± 2 kJ/mol

* * *

Start: NC#CCCBr.OC/N=C(\F)Br
* N=C=C(CCBr)C(F)(Br)NCO, Ea = 95 ± 4 kJ/mol  (addition)
* N/C(F)=C(CCBr)/C(Br)=N\CO, Ea = 114 ± 4 kJ/mol
* NC(/C(Br)=N\CO)=C(/F)CCBr, Ea = 176 ± 4 kJ/mol

* * *

Start: C/C=C1\PCC1Br
* Br.C=CC1=CCP1, Ea = 210 ± 2 kJ/mol  (loss of hydrogen bromide)
* Br.C/C=C1/C=CP1, Ea = 220 ± 2 kJ/mol  (loss of hydrogen bromide)
* CCC1=PCC1Br, Ea = 226 ± 2 kJ/mol

* * *

Start: CC1=C(N)CCN=N1
* C=N/N=C(/C)C(=C)N, Ea = 170 ± 2 kJ/mol  (ring opening)
* CC1=NN=CCC1N, Ea = 173 ± 2 kJ/mol  ([1,5] hydrogen shift)
* CC1=NNCC=C1N, Ea = 186 ± 2 kJ/mol  ([1,5] hydrogen shift)
* C[C@@H]1N2N=CC[C@@]12N, Ea = 212 ± 2 kJ/mol
* CC1=NNCCC1=N, Ea = 231 ± 2 kJ/mol  ([1,5] hydrogen shift)
* CC1=NN2C[C@@H]2[C@@H]1N, Ea = 270 ± 2 kJ/mol

* * *

Start: C=NC1(C)C(=C)C1=C=CC
* C=C=C1C(C)=NC/C1=C\C, Ea = 165 ± 3 kJ/mol  ([3,3] sigmatropic shift)
* C#CC(C)(C#CCC)N=C, Ea = 175 ± 3 kJ/mol
* C/C=C1\C=NC2(C)C(C)=C12, Ea = 206 ± 9 kJ/mol
* C=NC1(C)C(C)=C1C#CC, Ea = 210 ± 3 kJ/mol  ([1,5] hydrogen shift)

* * *

Start: C/C=C/N(C)CCC
* C=CC.CC/C=N/C, Ea = 237 ± 2 kJ/mol  (loss of propene)
* C=CC.CC/C=N\C, Ea = 258 ± 3 kJ/mol  (loss of propene)
* C/C=C/NC.C=CC, Ea = 328 ± 2 kJ/mol  (loss of propene)
* CC1CCCN(C)C1, Ea = 460 ± 2 kJ/mol

* * *

Start: B[C@@]1(C)C[C@@H]1S
* B=C(C)C(C)S, Ea = 171 ± 2 kJ/mol
* B=C(C)CCS, Ea = 175 ± 2 kJ/mol
* B[C@@H]1[C@@H](C)[C@H]1S, Ea = 182 ± 2 kJ/mol
* BC(C)CC=S, Ea = 219 ± 2 kJ/mol
* BC(C)(C)C=S, Ea = 253 ± 2 kJ/mol
* BC(=C)C(C)S, Ea = 284 ± 9 kJ/mol

* * *

Start: CNC[C@@H]1S[C@H]2O[C@H]2C1=O
* CNCC1SC=COC1=O, Ea = 190 ± 9 kJ/mol
* CNCC1SCC(=O)C1=O, Ea = 197 ± 3 kJ/mol
* CNCC1SC(=O)CC1=O, Ea = 246 ± 9 kJ/mol
* CN/C=C/C(=O)[C@@H]1O[C@@H]1S, Ea = 312 ± 9 kJ/mol